Calculated barriers for different R in [R]C(C)[O-] ([1,2] hydrogen shift) (gas phase, no zero-point energy; closed-shell steps only; lowest routes found; machine-learned potential, ±0.5 kcal/mol)

R = 4-methylphenyl: Cc1ccc(C(C)[O-])cc1 → Cc1ccc([C-](C)O)cc1

| R | barrier relative to R = H (kcal/mol) | reaction energy (kcal/mol) |
|---|---|---|
| acetyl | -15 | 5 |
| 4-cyanophenyl | -14 | 1 |
| carboxy | -13 | 2 |
| 4-pyridyl | -12 | 7 |
| methoxycarbonyl | -12 | 4 |
| 4-(trifluoromethyl)phenyl | -12 | 6 |
| 4-chlorophenyl | -9 | 13 |
| phenyl | -9 | 15 |
| 4-methylphenyl | -9 | 16 |
| 2-thienyl | -9 | 15 |
| isopropenyl | -8 | 19 |
| vinyl | -8 | 18 |
| ethynyl | -8 | 12 |
| 2-furyl | -8 | 18 |
| 4-fluorophenyl | -8 | 18 |
| 4-methoxyphenyl | -7 | 19 |
| propynyl | -7 | 13 |
| cyano | -7 | 20 |
| 4-aminophenyl | -7 | 18 |
| trimethylsilyl | -7 | 26 |
| carbamoyl | -6 | 18 |
| difluoromethyl | -3 | 28 |
| trifluoromethyl | -3 | 26 |
| methyl | -2 | 33 |
| methoxymethyl | -2 | 31 |
| benzyl | -1 | 34 |
| tert-butyl | -1 | 35 |
| cyclopropyl | -1 | 33 |
| fluoromethyl | 0 | 31 |
| propargyl | 0 | 34 |
| cyanomethyl | 0 | 34 |
| chloromethyl | 0 | 36 |
| H | 0 | 35 |
| allyl | 0 | 34 |
| isopropyl | 1 | 37 |
| ethyl | 1 | 33 |
| cyclobutyl | 2 | 33 |
| hydroxymethyl | 2 | 36 |
| dimethylamino | 2 | 34 |
| methylsulfinyl | 3 | 31 |
(R = H: 58 kcal/mol)